Isomers by computed energy, eV (electronic energies, gas phase; best shapes found; ±0.03 eV)

isomer,energy
N/C(=N\NCS)NC(Cl)CO,0.00
N[C@]1(NNCS)N[C@H](Cl)CO1,0.13
N/C(=N\[NH2+]C[S-])NC(Cl)CO,0.71
[NH3+]/C(=N\NCS)[N-]C(Cl)CO,1.39

isomer,energy
C=C=C(/C=N\C)OC(C)=O,0.00
C=COC(N=C)C(=O)C=C,0.23
C=C=C1O[C@H](C)O[C@H]1N=C,0.51
CC1OC#CCC/N=C\O1,0.89